Loss of hydrogen fluoride, calculated (gas phase, electronic energies; reactants and products apart; closed-shell steps only; from a machine-learned potential)

(barrier, reaction energy; kJ/mol)
CNCSC(=O)C(=N)F | CN1CSC(=O)C1=N.F | 140 ± 3 | -41 ± 3
CN(F)CC1CC1 | C/N=C/C1CC1.F | 195 ± 2 | -146 ± 2
N/C=C(\O)F | F.NC=C=O | 231 ± 1 | +66 ± 1
O=CC1=CCCC/C1=C(/O)F | F.O=C=C1CCCC=C1C=O | 241 ± 3 | +51 ± 3
C=C(CC(C)F)NN | C=C(/C=C/C)NN.F | 252 ± 2 | +53 ± 2
O=C(F)C1(Cl)CN1 | F.O=C1N2CC12Cl | 325 ± 2 | +166 ± 2
CC(C)(Br)C1(F)CC1 | CC1(Br)CC12CC2.F | 388 ± 2 | +117 ± 2
C=C1OC(F)(F)CN1C | C=C1OC(F)=CN1C.F | 282 ± 3 | +130 ± 3
C=C(N)C(N)(F)P | C=C(N)C(=N)P.F | 153 ± 2 | +56 ± 2
OC/C=C/CF.SCCCCl | C/C=C/CO.F.S=CCCCl | 295 ± 4 | +43 ± 3
CC[C@](F)(C=O)[C@@H](C)O | CC/C(C=O)=C(\C)O.F | 264 ± 3 | +28 ± 3
C=C(CC(C)F)NN | C=CCC(=C)NN.F | 259 ± 2 | +72 ± 2
CC1OC=CC1(F)F | Cc1occc1F.F | 237 ± 2 | +36 ± 2
CCC#CC(F)=C=N | CC=C=C=C=C=N.F | 333 ± 2 | +67 ± 3
C[C@H]1C[C@@H]2CC[C@@H](F)[C@H]2S1 | C[C@H]1C[C@@H]2CC=C[C@H]2S1.F | 256 ± 3 | +69 ± 3